Isomers by computed energy, kcal/mol (gas phase, electronic energies; best shapes found)

O=C(O)C(Br)C(=O)O < O=C(O)C(Br)=C(O)O < O=C1OC(O)(O)C1Br < O=C(O)O/C(O)=C/Br
0.0, 3.9 ± 0.6, 19.9 ± 0.6, 20.5 ± 0.6

CSC[C@H]1C[C@H](C)C(=O)[C@@H]1C < CCC(CSC)CC(C)=C=O < CC[C@]1(CSC)C[C@]1(C)C=O
0.0, 25.8 ± 0.8, 27.8 ± 0.8

FCC(Br)N=C=C=C=S < FC/C=N\C(Br)=C=C=S < FC/C=N/C#CC(=S)Br
0.0, 10.7 ± 0.7, 14.1 ± 0.7

S=C=CS < SC1=CS1 < [S-]C=C=[SH+]
0.0, 27.4 ± 0.3, 35.1 ± 0.3

N/C=C1/CCS1 < [NH2+]=CC1([S-])CC1 < N[C]C1CCS1 < N=C[C-]1CC[SH+]1
0.0, 19.9 ± 0.4, 28.9 ± 0.4, 51.4 ± 0.4

CCC(C)C(=S)SC < CCCCC(=S)SC < CC[C@H]1C[C@@]1(S)SC < CCC1CC1([S-])[SH+]C
0.0, 2.0 ± 0.6, 20.2 ± 0.6, 58.3 ± 0.6